[1,2] hydrogen shift: 11 computed examples (gas phase, no zero-point energy; closed-shell steps only)

(barrier, reaction energy; kcal/mol)
- CO[C@@]1(C)N=CS[C@H]1C → CO[C@@]1(C)N[C]S[C@H]1C: 75.3 ± 0.7, +28.1 ± 0.6
- C=NCC(C)F → [CH]NCC(C)F: 83.1 ± 0.4, +34.6 ± 0.4
- CCC(=C=S)N/N=C/N → CCC(C#[S+])[N-]/N=C/N: 61.1 ± 2.1, +38.6 ± 2.1
- C=C=C(/C=N/O)CNC → C=C=C(/C=[NH+]/[O-])CNC: 59.0 ± 0.6, +8.3 ± 0.6
- OC1C=C([SiH3])O1 → OC1=[O+][C-]([SiH3])C1: 64.3 ± 0.4, +42.7 ± 2.1
- Cc1c[nH]n(P)c1=O → CC1=C([O-])[N+](P)=NC1: 49.9 ± 0.6, +35.8 ± 0.6
- C=NC(C)(C)C1CN1C → C=NC(C)(C)C1[CH-][NH+]1C: 66.7 ± 0.6, +50.5 ± 0.6
- CCN1CC(C)C=N1 → CCN1CC(C)[C]N1: 76.3 ± 0.6, +39.1 ± 0.6
- CS[C@@]1(C)O[C@H](C)C=C1C → CSC1(C)[OH+]C(C)=C[C-]1C: 80.5 ± 0.7, +73.8 ± 0.7
- Cc1c[nH]n(P)c1=O → CC1[C]NN(P)C1=O: 66.4 ± 0.6, +39.2 ± 0.6
- CC1=CNCO1 → CC1[C]NCO1: 56.4 ± 0.4, +27.2 ± 0.4